Easiest reactions found, calculated (gas phase, electronic energies; reactants and products apart; machine-learned potential)

From CC(Cl)OC#C/C=C\N

| product | reaction energy (kJ/mol) | barrier (kJ/mol) | kind |
|---|---|---|---|
| CC(Cl)OC=C=CC=N | -17 ± 3 | 158 ± 3 | [1,5] hydrogen shift |


From O=C(O)C1(F)CC1=O

| product | reaction energy (kJ/mol) | barrier (kJ/mol) | kind |
|---|---|---|---|
| O=C1CC(F)=C(O)O1 | -90 ± 2 | 87 ± 2 | [1,3] shift of a group |
| O=C=C(F)CC(=O)O | -51 ± 2 | 128 ± 2 |  |
| C=C(F)C(=O)O.[C-]#[O+] | -106 ± 2 | 135 ± 9 | retro-[2+1] cycloaddition |
| O=C=CC(F)=C(O)O | 0 ± 2 | 136 ± 2 |  |
| O=C=O.OC1=C(F)C1 | 75 ± 2 | 216 ± 2 | loss of carbon dioxide |


From C=C1C(=O)C1P.N=NC1=CC1

| product | reaction energy (kJ/mol) | barrier (kJ/mol) | kind |
|---|---|---|---|
| C=C1[C@H](P)[C@@]1([O-])/[NH+]=N/C1=CC1 | 57 ± 3 | 63 ± 3 | addition |
| O=C1[C@H](P)[C@@]12CNN=C1C[C@@H]12 | -246 ± 3 | 68 ± 3 | [4+2] cycloaddition |
| O=C1[C@H](P)[C@]12C[C@H]1CC1=NN2 | -232 ± 3 | 76 ± 3 | [4+2] cycloaddition |


From CC(=O)CCN(C#[NH+])C(C)(C)C

| product | reaction energy (kJ/mol) | barrier (kJ/mol) | kind |
|---|---|---|---|
| CC1CC=[N+](C(C)(C)C)C(=N)O1 | -27 ± 4 | 189 ± 4 |  |